Calculated reactions, lowest barriers found (gas phase, electronic energies; reactants and products apart; closed-shell steps only)

# CCC(C)(O)N(C)P

| product | reaction energy (kJ/mol) | barrier (kJ/mol) | kind |
|---|---|---|---|
| CCC(C)=O.CNP | 29 ± 2 | 183 ± 2 |  |
| C/C=C(\C)N(C)P.O | 60 ± 2 | 226 ± 2 | loss of water |
| C=C(CC)N(C)P.O | 59 ± 2 | 229 ± 2 | loss of water |
| C=C(O)CC.CNP | 78 ± 2 | 296 ± 2 |  |
| C.CCC(=O)N(C)P | -29 ± 2 | 319 ± 2 | loss of methane |
| CC.CC(=O)N(C)P | -19 ± 2 | 330 ± 2 | loss of ethane |

* * *

# BrC1=NCCOC1

| product | reaction energy (kJ/mol) | barrier (kJ/mol) | kind |
|---|---|---|---|
| Br.C1=COCCN=1 | 260 ± 2 | 277 ± 2 | loss of hydrogen bromide |
| BrCC1=NCCO1 | -42 ± 2 | 294 ± 3 |  |
| C=C/N=C(/Br)CO | 52 ± 2 | 327 ± 2 |  |
| C=NC(=C)Br.C=O | 160 ± 2 | 358 ± 9 | retro-[4+2] cycloaddition |
| CC=O.N#CCBr | 23 ± 2 | 387 ± 2 | loss of acetaldehyde |

* * *

# C[C@H](Cl)C[C@@H]1CC1(C)C

| product | reaction energy (kJ/mol) | barrier (kJ/mol) | kind |
|---|---|---|---|
| C/C=C/C1CC1(C)C.Cl | 79 ± 3 | 224 ± 3 | loss of hydrogen chloride |
| CC(Cl)/C=C/C(C)(C)C | -26 ± 3 | 329 ± 9 |  |
| C=C(C)[C@@H](C)C[C@H](C)Cl | -18 ± 3 | 401 ± 3 |  |

* * *

# CCN(O)/C(O)=C/N

| product | reaction energy (kJ/mol) | barrier (kJ/mol) | kind |
|---|---|---|---|
| CC/N=C(/O)C(N)O | -187 ± 2 | 123 ± 2 | [1,3] shift of a group |
| CC[NH+](O)/C([O-])=C/N | 54 ± 2 | 160 ± 2 | [1,3] hydrogen shift |
| C=C.NC/C(O)=N/O | 29 ± 2 | 208 ± 2 | loss of ethylene |

* * *

# CC(=S)CC1=NC1F

| product | reaction energy (kJ/mol) | barrier (kJ/mol) | kind |
|---|---|---|---|
| C/C(S)=C\C1=NC1F | -11 ± 2 | 215 ± 2 | [1,3] hydrogen shift |
| CC(=S)CC1(F)C=N1 | 8 ± 2 | 219 ± 2 | [1,3] shift of a group |
| C=C([S-])CC1=[NH+]C1F | 228 ± 9 | 230 ± 9 | [1,5] hydrogen shift |
| CC(=S)/C=C1C=N\1.F | 96 ± 3 | 257 ± 2 | loss of hydrogen fluoride |
| CC(=S)/C=C1C=N/1.F | 92 ± 2 | 257 ± 2 | loss of hydrogen fluoride |
| C=C(S)CC1=NC1F | 17 ± 2 | 259 ± 2 | [1,3] hydrogen shift |
| [C-]#[N+]C(F)CC(C)=S | -52 ± 2 | 286 ± 2 |  |

* * *

# O=C(O/N=C(/F)Cl)OC1CC1

| product | reaction energy (kJ/mol) | barrier (kJ/mol) | kind |
|---|---|---|---|
| C=CCOC(=O)O/N=C(/F)Cl | -29 ± 3 | 224 ± 3 |  |
| C1=CC1.O=C(O)O/N=C(/F)Cl | 169 ± 3 | 260 ± 3 |  |
| OC1(O/N=C(/F)Cl)OC12CC2 | 151 ± 3 | 360 ± 3 |  |

* * *

# CC(=O)C#C/C(Cl)=C\OCF

| product | reaction energy (kJ/mol) | barrier (kJ/mol) | kind |
|---|---|---|---|
| CC(=O)C1=C=C(Cl)C(F)OC1 | 7 ± 3 | 300 ± 3 |  |
| O=C1C/C1=C/C(Cl)=C\OCF | 69 ± 3 | 339 ± 9 |  |

* * *

# N/C(F)=C\C=S.N/C=C(\F)CO

| product | reaction energy (kJ/mol) | barrier (kJ/mol) | kind |
|---|---|---|---|
| N=C(F)[C@H](C=S)[C@H](N)[C@@H](F)CO | -58 ± 4 | 119 ± 4 | addition |
| N=C[C@](F)(CO)[C@H](C=S)[C@@H](N)F | -37 ± 4 | 225 ± 4 | addition |